[1,4] hydrogen shift, calculated reaction energy (electronic energies, gas phase; closed-shell steps only)

reaction energy in kcal/mol
C/N=C1\CC(C)=C1S → C/[NH+]=C1\CC(C)=C1[S-]: 7.7 ± 0.6
CSC(=S)CC(=C=S)N=O → CS/C([S-])=C\C(C#[S+])=N/O: 27.4 ± 2.1
COC(C)(CF)N=S → C=[O+]C(C)(CF)N[S-]: 23.9 ± 2.1
NNCC=S → N=[NH+]CC[S-]: 33.1 ± 2.0
C=C/C(N=C)=C(\C)Cl → [CH]/N=C(\C=C)C(C)Cl: 23.4 ± 0.6
CC=C=NC(F)/C=N/CNC → CCC#[N+][C-](F)/C=N/CNC: 20.1 ± 0.8
CCOC#CSNCS → C/C=[O+]\[C-]=C\SNCS: 37.0 ± 0.6
C#CN(CC)COCC → C=[C-]/[N+](=C/C)COCC: 30.3 ± 0.6
C/C=C(/SN)C(C)=O → C=C([O-])/C(CC)=[S+]/N: 37.6 ± 0.6
C=C(ON)N(N)CCC → CCC/[N+]([NH-])=C(\C)ON: 12.7 ± 0.6
Cc1[nH+]cc(O[B-](F)(F)F)o1 → C=C1NCC(O[B-](F)(F)F)=[O+]1: 4.4 ± 0.8
C/C=C1/CCCS1 → CCC1=[S+][CH-]CC1: 40.1 ± 0.5